[1,3] hydrogen shift: 8 computed examples (gas phase, no zero-point energy; closed-shell steps only; machine-learned potential)

barrier, reaction energy in kJ/mol
C[BH-](C)OC=[OH+] | CB(C)OCO | 72 ± 2 | -116 ± 2
COC(CC(N)=O)(OC)C(C)C | COC(CC(=N)O)(OC)C(C)C | 204 ± 4 | 53 ± 4
NC/C(=C/O)CCCS | NCC(C=O)CCCS | 287 ± 3 | -26 ± 3
COC(C)(OC)C(N)=O | COC(C)(OC)C(=N)O | 199 ± 3 | 51 ± 3
C=C1C[C@@](C)(N)[C@H](C)O1 | C=C1CC(C)([NH3+])[C-](C)O1 | 306 ± 3 | 302 ± 3
CCC(S)(CC)C(=O)CCl | CCC(S)(CC)/C(O)=C/Cl | 298 ± 3 | 27 ± 3
CC(N=S)OC=N | C/C(=N\S)OC=N | 232 ± 9 | -79 ± 9
C=C1C[C@@H](C#N)S[C@](C)(Br)N1 | CC1=N[C@@](C)(Br)S[C@H](C#N)C1 | 266 ± 3 | -14 ± 3